Computed activation energies (gas phase, no zero-point energy; relative to separate molecules; closed-shell steps only; machine-learned potential)

NCC1=C2OCC[C:1]2(Cl)[CH2:2]1 → NCC(C1=[C:1](Cl)CCO1)=[CH2:2] (ring opening): broken C1–C2; barrier 144 ± 3 kJ/mol

CCNC(C)C([CH3:1])=[O:2] → CCNC(C)C(=[CH2:1])[OH:2] ([1,3] hydrogen shift): broken C1–H3; formed O2–H3; barrier 290 ± 2 kJ/mol

CCN[CH:1](C)C(C)=[O:2] → CCN/[C:1](C)=C(\C)[OH:2] ([1,3] hydrogen shift): broken C1–H3; formed O2–H3; barrier 306 ± 2 kJ/mol

CCN[CH:1]([CH3:2])[C:3](C)=O → CCN[CH:1]=[CH2:2].C[CH:3]=O (loss of acetaldehyde): broken C1–C3, C2–H4; formed C3–H4; barrier 365 ± 3 kJ/mol

CCC[CH2:1][CH:2]1[NH:3][O:4]1 → CCC[CH2:1][NH:3][CH:2]=[O:4] (rearrangement): broken C1–C2, N3–O4; formed C1–N3; barrier 161 ± 9 kJ/mol

CCCC[CH:1]1[NH:2][O:3]1 → CCCC[C:1]([NH2:2])=[O:3] (rearrangement): broken C1–H4, N2–O3; formed N2–H4; barrier 166 ± 9 kJ/mol

CCC[CH2:1][CH:2]1N[O:3]1 → CCC/[CH:1]=[CH:2]/N[OH:3] (rearrangement): broken C1–H4, C2–O3; formed O3–H4; barrier 274 ± 2 kJ/mol

CC[BH:1][C:2]1=N[CH:3]1C → CC[B:1]=[CH:2]/N=[CH:3]/C (rearrangement): broken B1–H4, C2–C3; formed C2–H4; barrier 249 ± 2 kJ/mol

CC(C)[CH:1](N=[O:2])[C:3](C)(C)[OH:4] → CC(C)/[CH:1]=N/[OH:2].C[C:3](C)=[O:4] (loss of acetone): broken C1–C3, O4–H5; formed O2–H5; barrier 107 ± 3 kJ/mol

CC(C)C(N=O)[C:1](C)([CH3:2])[OH:3] → CC(C)C(N=O)[C:1](C)=[CH2:2].[OH2:3] (loss of water): broken C1–O3, C2–H4; formed O3–H4; barrier 287 ± 3 kJ/mol

C[C:4](O)([CH:3]=[CH2:2])[SH:5].N#CC(=O)C[SH:1] → C[C@@:4](O)([S:1]CC(=O)C#N)[C@H:3]([CH3:2])[SH:5] (two become one): broken S1–H6, C4–S5; formed S1–C4, H6–C2, C3–S5; barrier 165 ± 4 kJ/mol

C=CC(C)(O)[SH:4].O=[C:3](CS)[C:2]#[N:1] → C=CC(C)(O)[S:4][C:3](=O)CS.[NH+:1]#[C-:2] (exchange): broken C2–C3, S4–H5; formed N1–H5, C3–S4; barrier 195 ± 4 kJ/mol

C=CC(C)(O)[SH:3].O=C(CS)[C:2]#[N:1] → C=CC(C)(O)[S:3][C:2](C(=O)CS)=[NH:1] (addition): broken S3–H4; formed N1–H4, C2–S3; barrier 206 ± 4 kJ/mol

C=CC(C)(S)[OH:3].O=C(CS)[C:2]#[N:1] → C=CC(C)(S)[O:3][C:2](C(=O)CS)=[NH:1] (addition): broken O3–H4; formed N1–H4, C2–O3; barrier 211 ± 4 kJ/mol

CC(O)(S)[CH:4]=[CH2:3].SCC(C#[N:1])=[O:2] → C[C@@](O)(S)[C@H:4]1[O:2]C(CS)=C=[N:1][CH2:3]1 ([4+2] cycloaddition): formed N1–C3, O2–C4; barrier 214 ± 4 kJ/mol

CC(O)(S)[CH:4]=[CH2:3].SCC(C#[N:1])=[O:2] → C[C@@](O)(S)[C@H:4]1[N:1]=C=C(CS)[O:2][CH2:3]1 ([4+2] cycloaddition): formed N1–C4, O2–C3; barrier 220 ± 4 kJ/mol

CO[C:2]1(N=[CH2:1])C[N:3]1[CH3:4] → CO/[C:2](C[N:3]=[CH2:4])=N/[CH3:1] (rearrangement): broken C2–N3, C4–H5; formed C1–H5; barrier 111 ± 2 kJ/mol

CO[C:2]1(N=[CH2:1])C[N:3]1[CH3:4] → CO/[C:2](C[N:3]=[CH2:4])=N\[CH3:1] (rearrangement): broken C2–N3, C4–H5; formed C1–H5; barrier 191 ± 2 kJ/mol

C=NC1(OC)[CH2:1][N:2]1[CH3:3] → C=NC(OC)([CH3:1])[N:2]=[CH2:3] (rearrangement): broken C1–N2, C3–H4; formed C1–H4; barrier 281 ± 9 kJ/mol

C=N[C:1]1([O:2]C)C[N:3]1[CH3:4] → C=N[C:1]C[N:3]=[CH2:4].C[OH:2] (loss of methanol): broken C1–O2, C1–N3, C4–H5; formed O2–H5; barrier 289 ± 3 kJ/mol

CO[C:3]1([N:2]=[CH2:1])C[N:4]1C → CO[C:3]C[NH:4]C.[CH:1]#[N:2] (loss of hydrogen cyanide): broken C1–H5, N2–C3, C3–N4; formed N4–H5; barrier 330 ± 4 kJ/mol

CC[C@H](Cl)[C@H:1]([NH2:2])[OH:3] → CCC(Cl)[CH:1]=[O:3].[NH3:2] (loss of ammonia): broken C1–N2, O3–H4; formed N2–H4; barrier 174 ± 2 kJ/mol

CC[C@H](Cl)[C@H:1]([NH2:2])[OH:3] → CCC(Cl)[CH:1]=[NH:2].[OH2:3] (loss of water): broken C1–O3, N2–H4; formed O3–H4; barrier 256 ± 2 kJ/mol

CC[C@H:1](Cl)[C@H:2](N)[OH:3] → CC[CH2:1]Cl.N[CH:2]=[O:3] (fragmentation): broken C1–C2, O3–H4; formed C1–H4; barrier 320 ± 2 kJ/mol

CC1=C(O)[CH2:1][CH:2]([OH:3])C1=O → CC1=C(O)[CH:1]=[CH:2]C1=O.[OH2:3] (loss of water): broken C1–H4, C2–O3; formed O3–H4; barrier 277 ± 2 kJ/mol

C[C:1]1=C([OH:2])CC(O)C1=O → C[C@@H:1]1C(=O)[C@@H](O)CC1=[O:2] (rearrangement): broken O2–H3; formed C1–H3; barrier 301 ± 2 kJ/mol

CC1=[C:1]([OH:2])[CH2:3]C(O)C1=O → CC(C(=O)C(O)[CH3:3])=[C:1]=[O:2] (rearrangement): broken C1–C3, O2–H4; formed C3–H4; barrier 352 ± 2 kJ/mol

CC1=C([OH:1])CC(O)C1=[O:2] → CC1=C([OH:2])C(O)CC1=[O:1] ([1,5] hydrogen shift): broken O1–H3; formed O2–H3; barrier 373 ± 2 kJ/mol

CC1=C(O)[CH2:1][CH:2]([OH:3])C1=O → C/C(C(=O)[CH:2]=[O:3])=C(\O)[CH3:1] (rearrangement): broken C1–C2, O3–H4; formed C1–H4; barrier 392 ± 2 kJ/mol

CC1=C(O)[CH2:1]C(O)C1=[O:2] → CC1=C([OH:2])C(O)[CH:1]=C1O ([1,5] hydrogen shift): broken C1–H3; formed O2–H3; barrier 416 ± 2 kJ/mol

C1=[CH:1]C[NH:2]1.NCC[N:4]=[CH2:3] → NCC[NH:4][CH2:3][CH:1]1C=[N:2]C1 (addition): broken N2–H5; formed C1–C3, H5–N4; barrier 95 ± 3 kJ/mol

C1=[CH:1]N[CH2:2]1.NCC[N:4]=[CH2:3] → NCC[N:4]([CH:1]1C=[CH:2]N1)[CH3:3] (addition): broken C2–H5; formed C1–N4, H5–C3; barrier 163 ± 3 kJ/mol

C1=[CH:1][NH:2]C1.C=NCC[NH2:3] → C=NCC[NH:3]/[CH:1]=C/C[NH2:2] (two become one): broken C1–N2, N3–H4; formed C1–N3, N2–H4; barrier 225 ± 3 kJ/mol

N[C@@H:3]1[C@H:2](CCl)[BH2-:1][OH+:4]1 → N/[CH:3]=[CH:2]\CCl.[BH2:1][OH:4] (retro-[2+2] cycloaddition): broken B1–C2, C3–O4; barrier 23 ± 2 kJ/mol

ClC[C@@H]1[BH2-][OH+:2][C@@H]1[NH2:1] → ClC[C@@H]1[BH2-][O:2][C@@H]1[NH3+:1] ([1,3] hydrogen shift): broken O2–H3; formed N1–H3; barrier 131 ± 2 kJ/mol

N[C@@H]1[C@H:2](CCl)[BH2-:1][OH+:3]1 → NC([CH2:2]CCl)[O:3][BH2:1] (rearrangement): broken B1–C2, O3–H4; formed C2–H4; barrier 264 ± 2 kJ/mol

CC1(C)P[C:4]1=[CH2:3].CC1O[C:1]1=[C:2]=O → C[C@H]1O[C@@:1]12[C:2](=O)[CH2:3][C@@:4]21PC1(C)C ([2+2] cycloaddition): formed C1–C4, C2–C3; barrier 28 ± 4 kJ/mol

CC1(C)P[C:4]1=[CH2:3].CC1O[C:1]1=[C:2]=O → C[C@H]1O[C@:1]12[C:2](=O)[C@@:4]1(PC1(C)C)[CH2:3]2 ([2+2] cycloaddition): formed C1–C3, C2–C4; barrier 33 ± 4 kJ/mol

C=C1C(C)(C)[PH:3]1.CC1O[C:1]1=[C:2]=O → C=C1C(C)(C)[P:3]1[C@:1]1([CH:2]=O)O[C@@H]1C (addition): broken P3–H4; formed C1–P3, C2–H4; barrier 72 ± 4 kJ/mol

C=C1C(C)(C)[PH:3]1.CC1O[C:1]1=[C:2]=O → C=C1C(C)(C)[P:3]1[C:2](=O)[C@@H:1]1O[C@@H]1C (addition): broken P3–H4; formed C1–H4, C2–P3; barrier 140 ± 4 kJ/mol